Isomers by computed energy, kcal/mol (electronic energies, gas phase; best shapes found; machine-learned potential)

isomer,energy
S=C=NCCNCBr,0.0
S=C(Br)N1CCNC1,0.7 ± 0.6
C=NCN(C)C(=S)Br,18.0 ± 0.6
C=CNC/N=C(\S)Br,23.3 ± 0.6
SC1(Br)N2CCN1C2,46.6 ± 0.6
S=C(Br)N1[CH-]C[NH2+]C1,67.1 ± 0.6

isomer,energy
CC(=O)[C@H](O)[C@@H](O)CN,0.0
NC[C@H](O)[C@@H](O)CC=O,5.3 ± 0.6
NC[C@H](O)[C@@H](O)[C@@H]1CO1,27.7 ± 0.6

isomer,energy
CC(=O)O[C@@H](C)[C@H](O)C(C)C,0.0
CC(=O)C[C@H](O)[C@H](O)C(C)C,10.3 ± 0.4
C/C(O)=C\[C@H](O)[C@H](O)C(C)C,23.6 ± 0.4

isomer,energy
O=C(/C=C1/CS1)CCCl,0.0
CSC#CC(=O)CCCl,11.5 ± 0.6
O=C(C#CCS)CCCl,13.5 ± 0.6
O/C(C#CCS)=C\CCl,21.2 ± 0.6
OC(=C=C1CS1)CCCl,26.0 ± 0.6
C=[S+][C-]=C=C(O)CCCl,61.9 ± 0.6

isomer,energy
CC1(C)C[C@H](O)[C@H](F)O1,0.0
C[C@@H]1CO[C@@H](F)[C@@H](O)C1,3.6 ± 0.6
C=C(C)C[C@H](O)[C@@H](O)F,9.5 ± 0.6

isomer,energy
N[C@H]1C(Cl)=CC[C@H]1Br,0.0
N/C=C(Cl)/C=C\CBr,10.4 ± 0.6
N/C=C(Cl)\C=C\CBr,11.1 ± 0.6
N=CC(/C=C/Cl)CBr,16.8 ± 0.6
N=C[C@]1(Cl)C[C@H]1CBr,19.4 ± 0.6
N[C@H]1C(Cl)=C[C@H]1CBr,22.3 ± 0.6
Cl[C@]12C[C@@H](CBr)[C@H]1N2,34.3 ± 0.6

isomer,energy
C[C@]1(O)C[C@@H](O)CO1,0.0
C[C@]1(O)C[C@H](O)CO1,2.0 ± 0.3
CC(=O)CC(O)CO,2.8 ± 0.3
C/C(O)=C/C(O)CO,12.8 ± 0.3
C=C(O)CC(O)CO,18.2 ± 0.3

isomer,energy
C/C(=C\C#N)C1=CCC1,0.0
C=CC(=C)C(=C)C=C=N,22.5 ± 0.6
C=C(C=C=N)C1=CCC1,28.6 ± 0.6
C=C(C1=CCC1)C1C=N1,48.1 ± 0.6
C=C1[C@H]2C(=N)[C@@H]3CC[C@]123,51.8 ± 0.6
C/C(C=C=N)=C1/[C@@H]2C[C@H]12,55.2 ± 0.6

isomer,energy
CC(C)/N=C\C=N,0.0
CC(C)=NC1CN1,9.3 ± 0.5
C=C(C)NC1CN1,13.4 ± 0.5
C=[NH+][CH-]N=C(C)C,23.3 ± 0.5

isomer,energy
CC1(PS)CCSC1=O,0.0
CCSC(=O)/C(C)=P\S,14.9 ± 0.6
CC(C=O)(CC=S)PS,32.8 ± 0.7